Computed barriers for different R in [R]C=C=C with water (addition) (gas phase, electronic energies; relative to separate molecules; closed-shell steps only; lowest routes found; ±0.5 kcal/mol)

R = 2-thienyl: C=C=Cc1cccs1.O → OC/C=C/c1cccs1

barrier, reaction energy (kcal/mol)
4-aminophenyl: 58, -22
methylsulfonyl: 54, -24
mercapto: 56, -24
amino: 55, -26
4-chlorophenyl: 57, -22
2-thienyl: 56, -23
2-furyl: 57, -24
methoxymethyl: 59, -22